Lowest calculated barriers found (gas phase, no zero-point energy; products apart; machine-learned potential, ±0.03 eV)

Reactions of C=C(Cl)[C@@](C)(Cl)[C@H](O)CO
1. C/C(Cl)=C(\C)Cl.O=CCO; Ea = 1.96 eV; ΔE = 0.53 eV
2. C=C(Cl)[C@](C)(O)[C@@H](Cl)CO; Ea = 2.28 eV; ΔE = -0.03 eV
3. C[C@]1(Cl)OC[C@@H](O)[C@]1(C)Cl; Ea = 2.52 eV; ΔE = -0.83 eV
4. C=C(Cl)/C(C)=C(/O)CO.Cl; Ea = 2.55 eV; ΔE = 0.46 eV  (loss of hydrogen chloride)
5. C[C@]1(Cl)[C@H](O)CO[C@@]1(C)Cl; Ea = 2.58 eV; ΔE = -0.73 eV
6. C[C@@]1(Cl)[C@@H](Cl)CO[C@@H]1CO; Ea = 3.34 eV; ΔE = -0.46 eV
7. C#C[C@@](C)(Cl)[C@H](O)CO.Cl; Ea = 3.54 eV; ΔE = 1.41 eV  (loss of hydrogen chloride)